[3+2] cycloaddition, calculated (gas phase, electronic energies; relative to separate molecules; closed-shell steps only; ±0.03 eV)

reaction energy, barrier in eV
CN=[N+]=[N-].N#CO | Cn1nnnc1O | -1.69 | 1.03
N#Cc1ccc(Cl)cc1.O=[N+]([O-])O | N#C[C@@]12C=CC(Cl)=C[C@@H]1ON(O)O2 | 1.35 | 2.19
COc1ccc(C#N)cc1.O=[O+][O-] | CO[C@@]12C=CC(C#N)=C[C@@H]1OOO2 | -1.02 | 0.52
N#CC(N)=O.[N-]=[N+]=N | NC(=O)c1nnn[nH]1 | -1.44 | 0.82
C=[N+]=[N-].C[Si](C)(C)C#N | C[Si](C)(C)C1=NCN=N1 | -0.65 | 0.91
C#[N+][O-].N#CCc1ccccc1 | N#CCC1=CC=C[C@@H]2ON=C[C@H]12 | -0.53 | 0.91